Isomers by computed energy, eV (gas phase, no zero-point energy; best shapes found; ±0.03 eV)

isomer,energy
CC(=O)C([SiH3])=C(C)C,0.00
C=C(C)/C([SiH3])=C(/C)O,0.25
C=C(O)C([SiH3])=C(C)C,0.47
C/C(O)=C1/[SiH2]C1(C)C,0.98

---

isomer,energy
C=C(O)C(=O)OCC#N,0.00
N#CCOC1=C(O)CO1,2.21
N#CCO[C]OCC=O,2.37